Calculated start, saddle point and product (gas phase, electronic energies; machine-learned potential, ±0.6 kcal/mol)

B[C@@H](CC)O[C@@H](C)CCl → [BH3-]C(CC)/[O+]=C(\C)CCl ([1,4] hydrogen shift)

Reactant (Å):
B -0.23 1.81 -0.93
C 0.67 0.79 -0.15
C 1.21 1.46 1.12
C 0.09 2.02 1.99
O 0.02 -0.41 0.27
C -0.43 -1.23 -0.78
C 0.69 -2.13 -1.29
C -1.56 -2.08 -0.23
Cl -2.99 -1.09 0.15
H 0.27 2.84 -1.27
H -1.38 1.61 -1.16
H 1.54 0.54 -0.78
H 1.89 2.26 0.82
H 1.78 0.72 1.67
H 0.48 2.42 2.92
H -0.64 1.24 2.22
H -0.44 2.83 1.48
H -0.82 -0.62 -1.60
H 1.05 -2.77 -0.49
H 0.34 -2.75 -2.12
H 1.52 -1.53 -1.65
H -1.87 -2.83 -0.95
H -1.25 -2.56 0.70

Transition state (Å), 41 kcal/mol above it:
B -0.07 1.15 -1.26
C 0.80 0.69 0.06
C 0.96 1.63 1.23
C -0.35 2.17 1.80
O -0.04 -0.47 0.53
C -0.22 -1.36 -0.34
C 0.85 -1.95 -1.20
C -1.46 -2.19 -0.23
Cl -2.64 -1.58 0.93
H 0.57 1.80 -2.06
H -1.12 1.67 -0.95
H 1.78 0.27 -0.18
H 1.57 2.46 0.86
H 1.54 1.15 2.02
H -0.15 2.82 2.65
H -0.99 1.36 2.13
H -0.89 2.75 1.05
H -0.39 0.00 -1.71
H 1.32 -2.76 -0.62
H 0.41 -2.39 -2.09
H 1.60 -1.23 -1.49
H -1.92 -2.21 -1.21
H -1.19 -3.21 0.05

Product (Å), at 36 kcal/mol:
B 0.29 1.35 -1.38
C 0.82 0.63 -0.02
C 0.93 1.46 1.24
C -0.29 2.31 1.54
O -0.25 -0.45 0.40
C -0.39 -1.52 -0.19
C 0.52 -2.00 -1.26
C -1.55 -2.39 0.17
Cl -2.46 -1.84 1.57
H 0.98 2.34 -1.47
H -0.88 1.63 -1.25
H 1.71 0.02 -0.14
H 1.80 2.10 1.06
H 1.18 0.83 2.10
H -0.14 2.88 2.46
H -1.17 1.69 1.66
H -0.48 3.01 0.73
H 0.46 0.63 -2.35
H 1.51 -2.17 -0.84
H 0.15 -2.92 -1.71
H 0.61 -1.20 -2.00
H -2.21 -2.42 -0.69
H -1.19 -3.40 0.36

Bond lengths, start to saddle to product (Å; atoms in order): C6–H18 1.10, 1.95, 3.17; B1–H18 2.59, 1.28, 1.22